Calculated relative energies of isomers, kJ/mol (gas phase, no zero-point energy; best shapes found; from a machine-learned potential, ±1.8 kJ/mol)

OCN1CNC(O)C1  0
NCN1COC(O)C1  3
NCN(CO)CC=O  29
NCN(/C=C/O)CO  58

C=CS[SiH](C)C  0
C1C[SiH2]CSC1  39
C=CS[SiH2]CC  57
C[SiH2]CC1CS1  93
C=CSC[SiH2]C  114